Easiest reactions found, calculated (gas phase, no zero-point energy; products apart; from a machine-learned potential)

CN(C)OC(=O)CC(=O)O
→ C=C(O)ON(C)C.O=C=O: activation energy 1.44 ± 0.03 eV; energy change 0.65 ± 0.03 eV  (loss of carbon dioxide)
→ C=NC.O=C(O)CC(=O)O: activation energy 1.79 ± 0.03 eV; energy change -0.84 ± 0.03 eV
→ CN(C)O/C(O)=C/C(=O)O: activation energy 2.74 ± 0.03 eV; energy change 0.27 ± 0.03 eV  ([1,3] hydrogen shift)

---

NC1(C(=O)CS)C[SiH2]1
→ N[C@]1([C@]2(O)CS2)C[SiH2]1: activation energy 1.33 ± 0.02 eV; energy change 0.53 ± 0.02 eV
→ NC1(/C(O)=C/S)C[SiH2]1: activation energy 2.81 ± 0.02 eV; energy change 0.39 ± 0.02 eV  ([1,3] hydrogen shift)
→ NC1(/C(O)=C\S)C[SiH2]1: activation energy 2.86 ± 0.03 eV; energy change 0.60 ± 0.02 eV  ([1,3] hydrogen shift)

---

C[C@]1(O)C[C@H]1C#N
→ CC(=O)CC=C=N: activation energy 1.53 ± 0.02 eV; energy change 0.28 ± 0.02 eV
→ C=C(O)CC=C=N: activation energy 2.44 ± 0.02 eV; energy change 0.76 ± 0.02 eV
→ C=C1CC1C#N.O: activation energy 3.47 ± 0.02 eV; energy change 1.15 ± 0.02 eV  (loss of water)

---

COC1C(=O)CCC1=C=S
→ C=[O+]C1C(=O)CC/C1=C\[S-]: activation energy 1.93 ± 0.09 eV; energy change 1.90 ± 0.09 eV  ([1,5] hydrogen shift)
→ C=O.O=C1C=C(C=S)CC1: activation energy 2.04 ± 0.03 eV; energy change -0.12 ± 0.03 eV  (loss of formaldehyde)
→ C=O.OC1=CC(=C=S)CC1: activation energy 2.38 ± 0.03 eV; energy change 0.65 ± 0.03 eV  (loss of formaldehyde)
→ C=C1OC(=S)C(=C)C1OC: activation energy 2.84 ± 0.09 eV; energy change 0.17 ± 0.03 eV  ([3,3] sigmatropic shift)
→ CO[C@H]1C([O-])=CC[C@H]1C#[S+]: activation energy 3.04 ± 0.04 eV; energy change 2.23 ± 0.09 eV  (hydrogen shift)
→ COC1C(=C=[SH+])CC=C1[O-]: activation energy 3.26 ± 0.03 eV; energy change 2.77 ± 0.09 eV  ([1,5] hydrogen shift)
→ COC1C(=C=S)CC=C1O: activation energy 3.26 ± 0.03 eV; energy change 0.30 ± 0.03 eV  ([1,3] hydrogen shift)
→ COC1=C(O)CCC1=C=S: activation energy 3.52 ± 0.03 eV; energy change 0.15 ± 0.03 eV  ([1,3] hydrogen shift)